Calculated reactions, lowest barriers found (gas phase, electronic energies; products apart; from a machine-learned potential)

**C=NC(=C)C(C)(C)CCl**

| product | barrier (kJ/mol) | reaction energy (kJ/mol) | kind |
|---|---|---|---|
| CC(C)(CCl)C1=NCC1 | 160 ± 3 | 5 ± 3 | ring closure (ring of 4) |
| C=C=NC.CC(C)=CCl | 284 ± 3 | 124 ± 3 |  |
| C=C(C)CCl.C=C=NC | 284 ± 3 | 132 ± 3 |  |
| C=N[C@@]1(C)[C@@H](Cl)C1(C)C | 322 ± 9 | 47 ± 3 |  |
| C=N[C@@]1(C)C[C@@]1(C)CCl | 335 ± 9 | 31 ± 3 |  |